Computed reactions, easiest found (electronic energies, gas phase; reactants and products apart; closed-shell steps only)

reactant: NC1CSCO1.O=C/C=C/O
product: N[C@@H]1OCS[C@H]1[C@H](O)/C=C\O
reaction energy: -54 ± 3 kJ/mol
barrier: 203 ± 3 kJ/mol

reactant: NC1CSCO1.O=C/C=C/O
product: N[C@@]1([C@H](O)/C=C\O)CSCO1
reaction energy: -73 ± 3 kJ/mol
barrier: 225 ± 3 kJ/mol

reactant: BrC1CN=CS1
product: Br.c1cscn1
reaction energy: 3 ± 2 kJ/mol
barrier: 164 ± 2 kJ/mol

reactant: BrC1CN=CS1
product: [C-]#[N+]CC(S)Br
reaction energy: 101 ± 2 kJ/mol
barrier: 237 ± 2 kJ/mol

reactant: BrC1CN=CS1
product: Br[S+]1[CH-]N=CC1
reaction energy: 103 ± 2 kJ/mol
barrier: 250 ± 2 kJ/mol

reactant: BrC1CN=CS1
product: S=CN1CC1Br
reaction energy: 136 ± 2 kJ/mol
barrier: 282 ± 2 kJ/mol

reactant: BrC1CN=CS1
product: Br[S+]1C=CN[CH-]1
reaction energy: 51 ± 2 kJ/mol
barrier: 285 ± 2 kJ/mol

reactant: BrC1CN=CS1
product: S=C/N=C\CBr
reaction energy: 79 ± 2 kJ/mol
barrier: 323 ± 2 kJ/mol

reactant: FC(F)=CCl
product: F.FC#CCl
reaction energy: 208 ± 2 kJ/mol
barrier: 397 ± 1 kJ/mol

reactant: FC(F)=CCl
product: F/C=C(\F)Cl
reaction energy: 26 ± 1 kJ/mol
barrier: 465 ± 2 kJ/mol